Isomers, calculated energies in kJ/mol (electronic energies, gas phase; best shapes found; from a machine-learned potential, ±2 kJ/mol)

isomer,energy
C=[S+]c1cc[bH-]nc1OC,0
COC1=C(SC)C=C2BN21,37
COC1=C(SC)C#CBN1,60
COC1=NBC=C=C1SC,81
COC1=C(SC)C2=CB2N1,123

isomer,energy
NC(=S)[C@H]1O[C@H]1C=O,0
N[C@@]1(S)C(=O)[C@@H]2O[C@@H]21,98
N/C(S)=C/OC=C=O,118
N[C@@]12S[C@]1(O)[C@@H]1O[C@@H]12,204
NC(=S)C(=O)C1[CH-][OH+]1,258

isomer,energy
C=CC1CCC=N1,0
C=C/C=N/C1CC1,86
C/C=C\N=C1CC1,136
C=C=CNC1CC1,176

isomer,energy
CC(=N)C(C)(C)C=O,0
CC1=NC(O)C1(C)C,50
C=C1NC(O)C1(C)C,58

isomer,energy
C=CC(=C)C(F)SC(C)=O,0
C=C=C1C[C@@](C)(O)S[C@@H]1F,44
C=C=C(C)C(F)SC(C)=O,52
C=C=C(CC(C)=O)C(F)S,80
C=C=C(CC(=C)O)C(F)S,128

isomer,energy
C/C=C1/SC1(C)CC,0
CCC(C)=C=C(C)S,35
CC#CC(C)(S)CC,43